Computed reactions, easiest found (electronic energies, gas phase; products apart; closed-shell steps only; from a machine-learned potential)

From CC(=O)C(=O)CC(=O)c1ccc(C)cc1
- CC1=C[C@H]2O[C@]3(C)C(=O)CC(=O)C2=C[C@H]13: barrier 2.82 ± 0.03 eV, reaction energy +2.30 ± 0.03 eV

---

From C#CC(=O)CC(=O)C1CCC1
- C=C(OC=C=C=O)C1CCC1: barrier 1.80 ± 0.02 eV, reaction energy +0.56 ± 0.02 eV
- C#CC(=O)/C=C(/O)C1CCC1: barrier 2.47 ± 0.02 eV, reaction energy +0.22 ± 0.02 eV
- C#CC(=O)CC(=O)C=C.C=C: barrier 2.58 ± 0.09 eV, reaction energy +1.00 ± 0.02 eV
- C=C1C(=O)C1C(=O)C1CCC1: barrier 3.29 ± 0.09 eV, reaction energy +0.64 ± 0.02 eV

---

From O=C(CF)CC(=O)c1ccco1
- O=C1C[C@](O)(c2ccco2)[C@@H]1F: barrier 2.70 ± 0.09 eV, reaction energy +0.80 ± 0.04 eV
- O=C(/C=C(/O)CF)c1ccco1: barrier 2.76 ± 0.04 eV, reaction energy +0.12 ± 0.04 eV
- O=C1C/C(=C\F)O[C@H]2C=CO[C@H]12: barrier 3.10 ± 0.04 eV, reaction energy +1.44 ± 0.04 eV
- O=C(C/C(O)=C\F)c1ccco1: barrier 3.16 ± 0.04 eV, reaction energy +0.42 ± 0.04 eV
- O=C1CC(=O)[C@H](F)[C@H]2C=C[C@H]1O2: barrier 4.12 ± 0.04 eV, reaction energy +2.39 ± 0.04 eV